Isomers by computed energy, kcal/mol (electronic energies, gas phase; best shapes found; from a machine-learned potential, ±0.8 kcal/mol)

isomer,energy
CC(=O)NCC1=[NH+][B-](O)(O)CO1,0.0
CC(=O)NCC(=N)OCB(O)O,4.3
C=C1NCC(N)(OCB(O)O)O1,26.8
C=C(O)NCC(=N)OCB(O)O,29.2

isomer,energy
COCCC(=O)NCCl,0.0
NC1(OCCl)CCOC1,16.0
COCCC(=N)OCCl,20.6

isomer,energy
CSCC(=N)OCNC(C)=O,0.0
CS/C=C(/N)OCNC(C)=O,14.3
C=C(O)NCOC(=N)CSC,29.7

isomer,energy
N=C(CCCl)OCc1ccc(F)cc1,0.0
C=C1C=CC(F)=CC1NC(=O)CCCl,12.4
N[C@@]1(CCCl)OC=C2C=CC(F)=C[C@@H]21,21.1